Calculated reaction path (gas phase, no zero-point energy; ±0.03 eV)

S=C=NCC1CCC1.[F-] → F/C([S-])=N\CC1CCC1 (addition)

Start (Å)
C -0.305 -0.357 -1.370
N 0.716 0.186 -2.222
C 1.641 0.676 -2.742
S 2.905 1.334 -3.499
C 0.229 -0.551 0.033
C -0.813 -0.998 1.084
C -0.132 -0.046 2.092
C 0.447 0.721 0.883
H -0.618 -1.307 -1.809
H -1.177 0.338 -1.287
H 1.115 -1.193 0.046
H -1.782 -0.592 0.788
H -0.870 -2.060 1.329
H 0.651 -0.553 2.660
H -0.778 0.504 2.773
H 1.456 1.123 0.957
H -0.264 1.478 0.551
F -2.385 1.131 -0.427

Saddle point (Å), 0.38 eV above the start
C -0.325 -0.591 -1.342
N 0.748 -0.087 -2.170
C 1.042 1.057 -2.445
S 1.879 2.261 -3.085
C 0.151 -0.787 0.081
C -0.941 -1.011 1.154
C -0.154 -0.072 2.095
C 0.583 0.481 0.853
H -0.665 -1.542 -1.761
H -1.111 0.166 -1.359
H 0.918 -1.564 0.135
H -1.876 -0.549 0.835
H -1.138 -2.030 1.489
H 0.514 -0.638 2.746
H -0.726 0.629 2.700
H 1.651 0.669 0.943
H 0.094 1.349 0.402
F -0.606 2.093 -1.433

Product (Å), -0.23 eV from the start
C -0.326 -0.505 -1.327
N 0.788 -0.079 -2.148
C 0.915 1.157 -2.440
S 2.111 1.961 -3.331
C 0.112 -0.700 0.110
C -0.955 -1.049 1.175
C -0.195 -0.138 2.164
C 0.465 0.549 0.948
H -0.686 -1.467 -1.712
H -1.170 0.193 -1.342
H 0.937 -1.415 0.149
H -1.917 -0.611 0.901
H -1.102 -2.095 1.442
H 0.533 -0.709 2.741
H -0.782 0.477 2.848
H 1.513 0.832 1.018
H -0.111 1.407 0.604
F -0.093 2.025 -1.957

Bond lengths, start to saddle to product (Å; atoms in order): C3-F18 4.67, 2.19, 1.41